Ring opening, calculated barrier and reaction energy (electronic energies, gas phase; from a machine-learned potential)

(barrier, reaction energy; kcal/mol)
ClN1NC2=NSN=C21 | N=C1N=S=N/C1=N\Cl | 15.1 ± 0.6 | -33.3 ± 0.6
CCC1(NC)N=CN1C | CC/C(=N\C=N\C)NC | 6.7 ± 0.6 | -22.0 ± 0.6
C=C(F)[C@@H]1N[C@]1(C)P | C=C(F)[CH-]/[NH+]=C(/C)P | 35.3 ± 0.6 | 11.2 ± 0.6
N=C(O)C1C=CC1 | C=C/C=C/C(=N)O | 31.7 ± 0.5 | -13.6 ± 0.5
B[C@@H](O)[C@@H]1OC=C1Cl | BC(O)/C=C(/Cl)C=O | 28.2 ± 0.6 | -24.5 ± 0.6
O=C=C=C(N=O)N1OO1 | O=C=C=C(N=O)[N+](=O)[O-] | 15.2 ± 2.1 | -70.7 ± 2.1